Calculated relative energies of isomers, kcal/mol (gas phase, electronic energies; best shapes found; from a machine-learned potential, ±0.5 kcal/mol)

isomer,energy
CC1[SiH2]P=C1C=O,0.0
CC1[SiH2]PC1=C=O,2.9
C[C@@H]1[SiH2]P2C(=O)[C@H]12,7.6
CCC(=C=O)P=[SiH2],14.5
C[C@@H]1[SiH-]P[C@H]1C#[O+],48.3

isomer,energy
C=C1C=NC(=O)CC1=C,0.0
C=C1CC(=O)N=C=C1C,35.6
C=C1CC2(O)N=C2C1=C,63.9